Easiest reactions found, calculated (gas phase, electronic energies; relative to separate molecules; products in contact; ±9 kJ/mol)

{
 "reactant": "CS/N=C(/C)N.CSN=C=C=S",
 "reactions_kj_mol": [
  {
   "product": "C=C(N)N(SC)C(=C=S)NSC",
   "barrier": 109,
   "reaction_energy": -35,
   "type": "addition"
  },
  {
   "product": "CSN=C=CSN(SC)C(C)=N",
   "barrier": 111,
   "reaction_energy": -62,
   "type": "addition"
  },
  {
   "product": "C=C(N)N(SC)SC=C=NSC",
   "barrier": 137,
   "reaction_energy": -22,
   "type": "addition"
  },
  {
   "product": "C=C(N)/N=[S+]/C.CSN=C=C[S-]",
   "barrier": 159,
   "reaction_energy": 92,
   "type": "hydrogen transfer between molecules"
  }
 ]
}